Calculated reactions (gas phase, no zero-point energy; relative to the pair in contact; machine-learned potential)

**CC(=O)OCC#N.[F-]**
* CC([O-])(F)OCC#N, barrier 1.8 ± 0.6 kcal/mol  (addition)
* CC(=O)OCF.[C-]#N, barrier 36.7 ± 0.6 kcal/mol  (substitution at carbon)
* CC(=O)[O-].N#CCF, barrier 54.3 ± 0.6 kcal/mol  (substitution at carbon)
* C#C[N-]OC(C)=O.F, barrier 65.3 ± 0.6 kcal/mol
* C=C=NF.CC(=O)[O-], barrier 66.0 ± 0.6 kcal/mol

---

**N#CCC(F)F.[Br-]**
* F.N#C[CH-]C(F)Br, barrier 49.4 ± 0.5 kcal/mol
* FC(F)CBr.[C-]#N, barrier 60.0 ± 0.5 kcal/mol  (substitution at carbon)

---

**N#CCc1ccc([N+](=O)[O-])cc1.[F-]**
* F.N#CC=C1C=CC(=[N+]([O-])[O-])C=C1, barrier 0.4 ± 0.9 kcal/mol  (hydrogen transfer between molecules)

---

**COC(=O)CC#N.[C-]#N**
* C#N.CO/C([O-])=C\C#N, barrier 4.0 ± 0.6 kcal/mol  (hydrogen transfer between molecules)
* COC([O-])(C#N)CC#N, barrier 6.4 ± 0.6 kcal/mol  (addition)
* COC(=O)C/[C-]=N\C#N, barrier 48.0 ± 0.6 kcal/mol  (addition)
* CC#N.N#CCC(=O)[O-], barrier 58.4 ± 0.6 kcal/mol  (substitution at carbon)
* CO[C]CC#N.[N-]=C=O, barrier 66.1 ± 0.7 kcal/mol  (substitution at oxygen)

---

**CC#[O+].N#CCC(N)=O**
* CC(=O)OC(=[NH2+])CC#N, barrier 2.1 ± 0.6 kcal/mol  (addition)

---

**CS(=O)(=O)CC#N.O=N[O-]**
* CS(=O)([O-])=CC#N.O=NO, barrier 7.8 ± 0.7 kcal/mol  (hydrogen transfer between molecules)
* CS(=O)[O-].N#CCON=O, barrier 37.3 ± 0.7 kcal/mol  (substitution at carbon)
* CON=O.N#CCS(=O)[O-], barrier 66.0 ± 0.7 kcal/mol  (substitution at carbon)

---

**CC#N.[O-]O**
* OO.[CH2-]C#N, barrier 1.6 ± 0.3 kcal/mol  (hydrogen transfer between molecules)
* COO.[C-]#N, barrier 34.2 ± 0.4 kcal/mol  (substitution at carbon)
* CC(=N)O[O-], barrier 47.6 ± 0.3 kcal/mol  (addition)

---

**N#CCC(F)(F)F.[Br-]**
* N=C=CC(F)(F)F.[Br-], barrier 38.5 ± 0.6 kcal/mol  (hydrogen shift, carried by another molecule)
* F.N#CC=C(F)F.[Br-], barrier 41.3 ± 0.6 kcal/mol  (loss of hydrogen fluoride)
* FC(F)(F)CBr.[C-]#N, barrier 58.6 ± 0.6 kcal/mol  (substitution at carbon)
* F.N#C[CH-]C(F)(F)Br, barrier 79.1 ± 0.7 kcal/mol